Isomers by computed energy, kcal/mol (gas phase, electronic energies; best shapes found; ±0.6 kcal/mol)

C#CCCN/C=C/C=C  0.0
C#CCC/N=C/CC=C  2.3
C=C=CC(CC=C)N=C  4.9
C#CC/C=N/[C@@H]1C[C@@H]1C  7.0
C=CCC1C=C=CCN1  14.3